Computed reactions and their energies (gas phase, no zero-point energy; reactants and products apart; closed-shell steps only)

C=C[C@@H](Cl)C[C@@H](C=C)[N+](=O)[O-]

| product | reaction energy (kJ/mol) | kind |
|---|---|---|
| C=C[C@@H]1C[C@H](Cl)[C@@H]2CON1O2 | -11 ± 3 |  |
| C=C[C@@H]1C[C@H](Cl)[C@H]2CON1O2 | 15 ± 3 |  |
| C=CC(Cl)C/C=C/CON=O | 13 ± 3 | [2,3] sigmatropic shift |

Nc1ccc([C@@H](Br)CC[C@H]2CO2)cc1

| product | reaction energy (kJ/mol) | kind |
|---|---|---|
| Nc1ccc(C(Br)CCCC=O)cc1 | -90 ± 4 |  |
| Nc1ccc(C(Br)C/C=C/CO)cc1 | -42 ± 4 |  |
| CC(=O)CCC(Br)c1ccc(N)cc1 | -125 ± 4 |  |

C=C(C)PCBr.C=C(P)/N=N/Cl

| product | reaction energy (kJ/mol) | kind |
|---|---|---|
| CC1(PCBr)CCC(P)=NN1Cl | -128 ± 4 | [4+2] cycloaddition |
| CC1(PCBr)CC(P)=NN(Cl)C1 | -136 ± 4 | [4+2] cycloaddition |
| C=C(C)PC(Br)N(Cl)/N=C(\C)P | -52 ± 4 | addition |

CC(=C/C(C)F)/C=N/O

| product | reaction energy (kJ/mol) | kind |
|---|---|---|
| C/C(C#N)=C/C(C)F.O | -127 ± 3 | loss of water |

C[C@@H]1O[C@@H]2NC[C@@H]2[C@@H]1N

| product | reaction energy (kJ/mol) | kind |
|---|---|---|
| C[C@H](O)[C@@H](N)[C@@H]1C=NC1 | 37 ± 3 |  |
| C=N.C[C@@H]1OC=C[C@@H]1N | 68 ± 3 | retro-[2+2] cycloaddition |

C#CC(C=C)CCC=C

| product | reaction energy (kJ/mol) | kind |
|---|---|---|
| C#CC1=CCC(C)CC1 | -121 ± 2 |  |
| C=CC1=C=CC(C)CC1 | -11 ± 2 |  |
| C=CCCC1=CCC=C1 | -154 ± 2 |  |
| C#C.C=C=CCCC=C | 155 ± 2 | loss of acetylene |